Computed reactions, easiest found (gas phase, electronic energies; reactants and products apart; closed-shell steps only)

Reactions of CC#CN=C=CN
* CC#C/N=C/C=N, barrier 47.6 ± 0.6 kcal/mol   reaction energy -20.1 ± 0.5 kcal/mol  ([1,3] hydrogen shift)
* CC=C=NC#CN, barrier 65.6 ± 0.5 kcal/mol   reaction energy -1.3 ± 0.5 kcal/mol  ([1,5] hydrogen shift)
* C=C=C1N=C1CN, barrier 68.1 ± 0.5 kcal/mol   reaction energy 10.3 ± 0.5 kcal/mol
* C=CC#[N+]/[C-]=C\N, barrier 72.2 ± 0.6 kcal/mol   reaction energy 9.1 ± 0.6 kcal/mol  ([1,2] hydrogen shift)

* * *

Reactions of C=C(N)C(Cl)=C=C=O
* NC1=C(Cl)C(=C=O)C1, barrier 37.7 ± 0.6 kcal/mol   reaction energy 1.5 ± 0.6 kcal/mol  (ring closure (ring of 4))
* C=C1NC(O)=C=C1Cl, barrier 67.5 ± 0.6 kcal/mol   reaction energy 10.4 ± 0.6 kcal/mol
* C=C1NC(=O)C=C1Cl, barrier 80.5 ± 0.6 kcal/mol   reaction energy -46.2 ± 0.6 kcal/mol

* * *

Reactions of C1=CNCCC1.NCC(N)C=O
* NC[C@@H](N)[C@@H](O)[C@H]1C=NCCC1, barrier 30.1 ± 0.8 kcal/mol   reaction energy -17.3 ± 0.8 kcal/mol  (addition)
* N[C@@H](C=O)CN[C@@H]1CCCNC1, barrier 89.7 ± 0.9 kcal/mol   reaction energy -13.2 ± 0.8 kcal/mol  (addition)

* * *

Reactions of CCS[C@@H]1N[C@H]1O
* CCS/C=[NH+]/[CH-]O, barrier 39.9 ± 0.5 kcal/mol   reaction energy 19.8 ± 0.5 kcal/mol  (ring opening)
* CCSC(N)C=O, barrier 43.4 ± 0.5 kcal/mol   reaction energy -19.3 ± 0.5 kcal/mol
* CCSCNC=O, barrier 49.4 ± 0.5 kcal/mol   reaction energy -32.7 ± 0.5 kcal/mol

* * *

Reactions of C#C[SiH2]C/C(=N\C)C(C)O
* C#C[SiH2]C/C(NC)=C(/C)O, barrier 68.6 ± 0.7 kcal/mol   reaction energy 7.3 ± 0.7 kcal/mol  ([1,3] hydrogen shift)
* C#C[SiH2]C/C(C=C)=N\C.O, barrier 70.4 ± 0.7 kcal/mol   reaction energy 16.1 ± 0.7 kcal/mol  (loss of water)

* * *

Reactions of C/N=C(/F)CO.FC1=CCC1Cl
* C=N[C@@](F)(CO)[C@@H]1C[C@H](Cl)[C@H]1F, barrier 31.7 ± 0.8 kcal/mol   reaction energy -33.0 ± 0.8 kcal/mol  (addition)
* C=N[C@@](F)(CO)[C@@H]1C[C@@H](Cl)[C@H]1F, barrier 32.6 ± 0.8 kcal/mol   reaction energy -29.8 ± 0.8 kcal/mol  (addition)
* CN[C@@](F)(CO)[C@@]1(F)C=C[C@@H]1Cl, barrier 39.5 ± 0.9 kcal/mol   reaction energy -23.2 ± 0.8 kcal/mol  (addition)
* C=N[C@@](F)(CO)[C@]1(F)CC[C@H]1Cl, barrier 39.9 ± 0.8 kcal/mol   reaction energy -28.7 ± 0.8 kcal/mol  (addition)
* CN([C@@H](F)CO)[C@H]1CC(Cl)=C1F, barrier 43.5 ± 0.8 kcal/mol   reaction energy -16.4 ± 0.8 kcal/mol  (addition)
* CN(/C(F)=C\O)[C@@H]1C[C@@H](Cl)[C@H]1F, barrier 49.7 ± 0.9 kcal/mol   reaction energy -19.7 ± 0.8 kcal/mol  (addition)
* C/N=C(/F)CO[C@@H]1C[C@H](Cl)[C@H]1F, barrier 55.7 ± 0.8 kcal/mol   reaction energy -22.8 ± 0.8 kcal/mol  (addition)

* * *

Reactions of CCC(=S)/C(Cl)=N\S
* CCC(=S)/C(Cl)=[NH+]\[S-], barrier 51.2 ± 0.6 kcal/mol   reaction energy 8.6 ± 2.1 kcal/mol  ([1,2] hydrogen shift)
* S/N=C(/Cl)C1(S)CC1, barrier 53.8 ± 0.6 kcal/mol   reaction energy 8.8 ± 0.6 kcal/mol

* * *

Reactions of NCC(O)(Cl)CF
* Cl.NCC(=O)CF, barrier 39.4 ± 0.5 kcal/mol   reaction energy 14.3 ± 0.5 kcal/mol  (loss of hydrogen chloride)
* NCC(O)(F)CCl, barrier 46.3 ± 0.5 kcal/mol   reaction energy -5.9 ± 0.5 kcal/mol
* Cl.N/C=C(/O)CF, barrier 51.5 ± 0.5 kcal/mol   reaction energy 25.0 ± 0.5 kcal/mol  (loss of hydrogen chloride)
* N/C=C(/Cl)CF.O, barrier 83.6 ± 0.5 kcal/mol   reaction energy 19.2 ± 0.5 kcal/mol  (loss of water)
* N/C=C(\Cl)CF.O, barrier 86.6 ± 0.5 kcal/mol   reaction energy 14.8 ± 0.5 kcal/mol  (loss of water)
* CN.O=C(Cl)CF, barrier 96.4 ± 0.5 kcal/mol   reaction energy 18.3 ± 0.5 kcal/mol  (loss of methylamine)
* CF.NCC(=O)Cl, barrier 99.6 ± 0.5 kcal/mol   reaction energy 13.1 ± 0.5 kcal/mol  (loss of fluoromethane)
* C=N.OC(Cl)CF, barrier 112.6 ± 0.6 kcal/mol   reaction energy 30.5 ± 0.5 kcal/mol